Computed reactant, transition state and product (gas phase, no zero-point energy; from a machine-learned potential, ±0.5 kcal/mol)

C/C=C/C(C)(F)S → C/C=C/C(C)=S.F (loss of hydrogen fluoride)

Start (Å)
C 2.16 1.11 1.19
C 0.99 0.70 0.36
C 0.36 -0.46 0.49
C -0.83 -0.91 -0.32
C -1.11 -0.11 -1.57
F -0.57 -2.22 -0.72
S -2.24 -0.93 0.82
H 3.03 1.32 0.56
H 2.43 0.33 1.89
H 1.94 2.02 1.75
H 0.65 1.41 -0.39
H 0.68 -1.18 1.23
H -1.35 0.92 -1.33
H -1.95 -0.56 -2.09
H -0.23 -0.14 -2.22
H -3.12 -1.40 -0.07

Saddle point (Å), 41.8 kcal/mol above the start
C 1.87 1.08 1.47
C 0.62 0.49 0.89
C 0.56 -0.07 -0.32
C -0.64 -0.73 -0.84
C -1.93 -0.62 -0.10
F -1.02 0.31 -2.27
S -0.39 -2.12 -1.88
H 1.70 2.12 1.75
H 2.15 0.55 2.38
H 2.69 1.03 0.76
H -0.26 0.51 1.51
H 1.43 -0.13 -0.95
H -2.74 -0.95 -0.74
H -2.11 0.40 0.24
H -1.88 -1.29 0.75
H -0.80 -0.80 -2.68

Product (Å), -2.8 kcal/mol from the start
C 2.19 0.37 1.89
C 0.93 0.29 1.10
C 0.84 -0.30 -0.10
C -0.39 -0.38 -0.88
C -1.65 0.22 -0.32
F -3.32 -0.72 -3.18
S -0.35 -1.13 -2.34
H 2.44 1.42 2.10
H 2.08 -0.12 2.85
H 3.02 -0.08 1.35
H 0.04 0.74 1.54
H 1.71 -0.75 -0.55
H -2.48 0.09 -1.00
H -1.50 1.28 -0.14
H -1.89 -0.25 0.63
H -2.41 -0.89 -3.00

Changing bonds at start, saddle and product (Å; atoms numbered as listed): C4–F6 1.40, 1.81, 3.73; S7–H16 1.34, 1.59, 2.18; F6–H16 2.76, 1.20, 0.94